Calculated reaction energies (gas phase, no zero-point energy; reactants and products apart; closed-shell steps only; from a machine-learned potential)

reactant: CCC(C)C(C(C)=S)=C(C)C
product: C=C(C)[C@]1([C@@H](C)CC)S[C@H]1C
reaction energy: 0.5 ± 0.8 kcal/mol

reactant: CCC(C)C(C(C)=S)=C(C)C
product: C/C(S)=C1\C(C)CCC1(C)C
reaction energy: -15.3 ± 0.8 kcal/mol

reactant: CCSC(C)(N)C#CCCl
product: CC(N)=C=CCCl.CC=S
reaction energy: 16.9 ± 0.7 kcal/mol

reactant: CCSC(C)(N)C#CCCl
product: CC(=N)C#CCCl.CCS
reaction energy: 15.3 ± 0.7 kcal/mol

reactant: CCSC(C)(N)C#CCCl
product: CC(N)=C=C=CCl.CCS
reaction energy: 23.7 ± 0.7 kcal/mol

reactant: CCSC(C)(N)C#CCCl
product: C#CCCl.CCSC(C)=N
reaction energy: 14.8 ± 0.7 kcal/mol

reactant: CCSC(C)(N)C#CCCl
product: C=C(C#CCCl)SCC.N
reaction energy: 15.1 ± 0.7 kcal/mol

reactant: CCSC(C)(N)C#CCCl
product: CCSC1(C)N/C1=C/CCl
reaction energy: 2.4 ± 0.7 kcal/mol

reactant: CCSC(C)(N)C#CCCl
product: C.CCSC(=N)C#CCCl
reaction energy: 11.0 ± 0.7 kcal/mol

reactant: CC1=C=C(C)CC(C)C1
product: CC1=C2[C@H]([C@@H](C)C1)[C@H]2C
reaction energy: 7.9 ± 0.4 kcal/mol

reactant: CC1=C=C(C)CC(C)C1
product: C=CC/C(C)=C\C(=C)C
reaction energy: -15.9 ± 0.4 kcal/mol

reactant: CC1=C=C(C)CC(C)C1
product: CC1=C[C@]2(C)C[C@H](C)[C@H]12
reaction energy: -6.7 ± 0.4 kcal/mol

reactant: CC=C1CSC1.NOCC1N=N1
product: C[C@H](C1=CSC1)N1N[C@@H]1CON
reaction energy: -12.6 ± 0.8 kcal/mol

reactant: CC=C1CSC1.NOCC1N=N1
product: CC(C1CSC1)N1N=C1CON
reaction energy: -4.5 ± 0.8 kcal/mol

reactant: CC=C1CSC1.NOCC1N=N1
product: CC(NOCC1N=N1)C1CSC1
reaction energy: -21.4 ± 0.8 kcal/mol